Hydrogen shift, calculated barrier and reaction energy (gas phase, electronic energies; closed-shell steps only; from a machine-learned potential, ±2 kJ/mol)

barrier, reaction energy in kJ/mol
BrC1=NCNC=C1 → BrC1=N[CH-][NH+]=CC1: 188, 88
CC1=CCNC=C1 → CC1=C[CH-][NH+]=CC1: 204, 92
CN1NSC(S)=C1F → C[N+]1=NSC(S)[C-]1F: 220, 25
C#CC1=C(C)ONN1C → C#C[C-]1C(C)ON=[N+]1C: 223, 27
C=C1PCCN1OC → C=C1[P-]CC[NH+]1OC: 226, 177
C=C1N=N[C@@]2(Br)[SiH2][C@@H]12 → C=C1N=[NH+][C@@]2(Br)[SiH-][C@@H]12: 239, 90
OC1=C2CN2CN1 → OC1=C2C[NH+]2C[N-]1: 265, -16
O=C1C[C@@H]2CN[C@H]1C2 → O=C1C[C@H]2[CH-][C@@H]1[NH2+]C2: 308, 276
CB1C=CNCO1 → C[B-]1=CC[NH+]=CO1: 322, 133
CC[C@@H]1NC[C@@H]2C[C@H]1O2 → CC[C@@H]1NC[C@@H]2[CH-][C@H]1[OH+]2: 362, 350